Calculated relative energies of isomers, eV (gas phase, no zero-point energy; best shapes found; ±0.02 eV)

isomer,energy
C#C/N=C\C=C\O,0.00
C#C/N=C\C=C/O,0.08
OC1C=C=NC=C1,0.39
OC1=C[C]N=CC1,0.67
OC1=C[CH-][N+]#CC1,0.75
OC1C#CN=CC1,1.43

isomer,energy
N=C1C=CCCC1(F)Cl,0.00
NC1=CC=CCC1(F)Cl,0.08
NC1=C(Cl)CC(F)C=C1,0.13
N[C@H]1C=CC=C[C@@]1(F)Cl,0.32
F[C@]1(Cl)C[C@@H]2[CH-]C=C1[NH2+]2,2.90